Easiest reactions found, calculated (electronic energies, gas phase; products apart; closed-shell steps only; from a machine-learned potential, ±0.6 kcal/mol)

reaction, reaction energy, barrier (kcal/mol)
CC(C)(C)C(Cl)CF -> CC(C)(C)/C=C/F.Cl | 18 | 59
CC(C)(C)C(Cl)CF -> CC(CF)C(C)(C)Cl | -2 | 63
CC(C)(C)C(Cl)CF -> C=C(Cl)C(C)(C)C.F | 10 | 65
CC(C)(C)C(Cl)CF -> CC(C)(C)CC(F)Cl | -2 | 97
CC(C)(C)C(Cl)CF -> C=C(C)C.FCCCl | 24 | 105